Calculated reactions, lowest barriers found (gas phase, electronic energies; products apart; from a machine-learned potential)

# C#CC(CO)CC(N)=O

| product | barrier (kcal/mol) | reaction energy (kcal/mol) | kind |
|---|---|---|---|
| C#C[C@H]1CO[C@](N)(O)C1 | 41.0 ± 0.6 | +8.6 ± 0.6 |  |
| C#CC(CO)CC(=N)O | 48.4 ± 0.6 | +13.9 ± 0.6 | [1,3] hydrogen shift |
| C=C(N)OC=C=CCO | 62.0 ± 0.6 | +37.7 ± 0.6 | [3,3] sigmatropic shift |
| C#C/C=C/O.C=C(N)O | 72.8 ± 0.6 | +42.2 ± 0.6 |  |
| C=C1OCC1CC(N)=O | 79.8 ± 0.7 | -8.0 ± 0.6 |  |
| C=C1OC(=N)CC1CO | 81.3 ± 0.6 | -11.4 ± 0.6 |  |
| C#CC(C)CO.N=C=O | 87.0 ± 0.6 | +15.9 ± 0.6 | loss of isocyanic acid |

* * *

# C=C(C)CCCO

| product | barrier (kcal/mol) | reaction energy (kcal/mol) | kind |
|---|---|---|---|
| CC1(C)CCCO1 | 52.3 ± 0.3 | -12.7 ± 0.3 |  |
| C=C(C)C.C=CO | 58.9 ± 0.3 | +19.2 ± 0.3 |  |
| CC1CCCOC1 | 72.4 ± 0.3 | -11.6 ± 0.3 |  |
| C=CCC(=C)C.O | 72.5 ± 0.3 | +12.1 ± 0.3 | loss of water |
| CC1(O)CCCC1 | 89.0 ± 2.0 | -18.4 ± 0.3 |  |
| C=C(C)CCC=O.[H][H] | 92.1 ± 0.3 | +24.5 ± 0.3 | loss of hydrogen |
| CC1(CO)CCC1 | 92.5 ± 2.0 | +4.4 ± 0.3 |  |
| C=C(C)CC.C=O | 93.7 ± 0.3 | +18.7 ± 0.3 | loss of formaldehyde |